Computed reactions, easiest found (electronic energies, gas phase; reactants and products apart; from a machine-learned potential)

CSOC(C)(N)CC(C)=O
- CC(=N)CC(C)=O.CSO: energy change +17.7 ± 0.7 kcal/mol, barrier 42.3 ± 0.7 kcal/mol
- CC(=O)/C=C(\C)N.CSO: energy change +15.5 ± 0.7 kcal/mol, barrier 46.1 ± 0.7 kcal/mol
- CC(=O)CC(C)=O.CSN: energy change +7.1 ± 0.7 kcal/mol, barrier 51.3 ± 0.7 kcal/mol
- C=C(N)CC(C)=O.CSO: energy change +20.4 ± 0.7 kcal/mol, barrier 51.4 ± 0.7 kcal/mol
- C=S.CC(=O)CC(C)(N)O: energy change +9.9 ± 0.7 kcal/mol, barrier 61.5 ± 0.7 kcal/mol
- CSOC(C)(N)/C=C(\C)O: energy change +14.3 ± 0.7 kcal/mol, barrier 70.7 ± 0.7 kcal/mol
- C.CSOC(=N)CC(C)=O: energy change +14.8 ± 0.7 kcal/mol, barrier 98.6 ± 2.1 kcal/mol
CC(C)=NCN.CSCCN=S
- C=C(C)N(CN)SNCCSC: energy change -26.5 ± 2.2 kcal/mol, barrier 16.3 ± 2.2 kcal/mol
- CSCCNSNCN=C(C)C: energy change -29.3 ± 2.2 kcal/mol, barrier 23.7 ± 2.2 kcal/mol
CC(=O)C(CP)N(C)CO
- CN1CO[C@@](C)(O)[C@@H]1CP: energy change -6.7 ± 0.7 kcal/mol, barrier 38.0 ± 0.7 kcal/mol
- C=O.CNC(CP)C(C)=O: energy change +16.2 ± 0.7 kcal/mol, barrier 38.9 ± 0.7 kcal/mol
- C/C(O)=C\N(C)CO.C=P: energy change +33.3 ± 0.7 kcal/mol, barrier 51.1 ± 0.7 kcal/mol
- C[C@@H]1OPC[C@H]1N(C)CO: energy change -16.4 ± 0.7 kcal/mol, barrier 68.8 ± 0.7 kcal/mol
- C[C@@H]1OPC[C@@H]1N(C)CO: energy change -14.8 ± 0.7 kcal/mol, barrier 69.4 ± 0.7 kcal/mol
- C.CN(CO)C1CPC1=O: energy change +12.7 ± 0.7 kcal/mol, barrier 77.6 ± 0.7 kcal/mol
CC1SC/C1=C/O[SiH3]
- C/C=C1/CSC1O[SiH3]: energy change -0.5 ± 0.6 kcal/mol, barrier 39.3 ± 2.1 kcal/mol
- [SiH3]O/C=C1\CCSC1: energy change -14.9 ± 0.6 kcal/mol, barrier 74.6 ± 0.6 kcal/mol